Calculated reactions, lowest barriers found (gas phase, no zero-point energy; products apart)

CSC(N)C#N
1. CS.N#CC=N; energy change +21.2 ± 0.4 kcal/mol, Ea = 51.3 ± 0.4 kcal/mol
2. C=S.N=C=CN; energy change +54.1 ± 0.4 kcal/mol, Ea = 54.6 ± 0.4 kcal/mol

---

CC12OCN=C1NCO2
1. C=C1OCN=C1NCO; energy change -7.1 ± 0.6 kcal/mol, Ea = 47.7 ± 0.6 kcal/mol
2. C=C1OCN/C1=N/CO; energy change +7.2 ± 0.7 kcal/mol, Ea = 62.9 ± 2.1 kcal/mol
3. Cc1ocnc1NCO; energy change -15.4 ± 0.6 kcal/mol, Ea = 69.8 ± 0.7 kcal/mol
4. CC1=C(NC=O)NCO1; energy change -8.0 ± 0.7 kcal/mol, Ea = 70.7 ± 0.7 kcal/mol
5. C=NC1=NCOC1(C)O; energy change -0.8 ± 0.7 kcal/mol, Ea = 76.0 ± 0.6 kcal/mol
6. C.c1nc2c(o1)OCN2; energy change +27.7 ± 0.6 kcal/mol, Ea = 83.5 ± 0.6 kcal/mol